[R]C1C=CCC1 with hydrogen bromide (addition): calculated barriers for 14 substituents R (electronic energies, gas phase; relative to separate molecules; lowest routes found; ±3 kJ/mol)

R = ethynyl: Br.C#CC1C=CCC1 → C#C[C@@H]1CCC[C@H]1Br

barrier, reaction energy (kJ/mol)
methylthio: 110, -85
dihydroxyboryl: 111, -82
mercapto: 117, -85
propynyl: 123, -88
aminomethyl: 125, -82
phenyl: 126, -83
ethynyl: 129, -87
4-chlorophenyl: 130, -81
tert-butyl: 133, -84
chloro: 134, -84
methylsulfinyl: 137, -81
difluoromethyl: 143, -82
cyanomethyl: 146, -84
trifluoromethyl: 147, -80